Computed reactions, easiest found (gas phase, electronic energies; reactants and products apart; ±0.3 kcal/mol)

# O=CF.S

| product | barrier (kcal/mol) | reaction energy (kcal/mol) |
|---|---|---|
| F.O=CS | 41.2 | +0.3 |
| OC(F)S | 44.0 | -2.5 |
| O=C(F)S.[H][H] | 80.5 | +10.2 |
| C=O.FS | 97.2 | +39.7 |